Computed activation energies (gas phase, electronic energies; closed-shell steps only; from a machine-learned potential)

C=CC/C(C=C)=C/N

| product | barrier (kcal/mol) | kind |
|---|---|---|
| C=CC/C(C=N)=C/C | 44.9 ± 0.6 | [1,5] hydrogen shift |
| C/C=C1\C=CCC1N | 59.8 ± 0.6 |  |
| C=C[C@H]1/C(=C\C)[C@H]1N | 63.6 ± 0.6 |  |
| C=CC/C(C=N)=C\C | 65.2 ± 0.6 | [1,5] hydrogen shift |
| C=C=C1CCCC1N | 74.4 ± 2.1 |  |
| C=CC.C=CC#CN | 76.0 ± 0.6 | loss of propene |

CC(=O)NCC(=O)OC(=O)CCCO

| product | barrier (kcal/mol) | kind |
|---|---|---|
| CC(=O)NCC(=O)OC1(O)CCCO1 | 39.8 ± 1.0 |  |
| CC(=O)NC=C=O.O=C(O)CCCO | 58.4 ± 1.0 |  |
| C.O=C=NCC(=O)OC(=O)CCCO | 90.2 ± 1.0 | loss of methane |
| C=O.CCC(=O)OC(=O)CNC(C)=O | 95.8 ± 1.0 | loss of formaldehyde |

C[C@@H](Cl)C(=N)NC[C@H](C)N

| product | barrier (kcal/mol) | kind |
|---|---|---|
| C[C@@H](Cl)/C(N)=N\C[C@H](C)N | 49.1 ± 0.7 | [1,3] hydrogen shift |
| C=CC(=N)NCC(C)N.Cl | 55.9 ± 0.7 | loss of hydrogen chloride |
| C/C(Cl)=C(\N)NCC(C)N | 63.3 ± 0.7 | [1,3] hydrogen shift |
| C=CCNC(=N)C(C)Cl.N | 81.1 ± 0.7 | loss of ammonia |
| CC(N)CN=C=N.CCCl | 96.4 ± 0.7 |  |
| C=NC(=N)C(C)Cl.CCN | 112.6 ± 0.7 |  |

COC1=C(C)[C@H](C)[C@@H](C)C1

| product | barrier (kcal/mol) | kind |
|---|---|---|
| CO[C@]12C[C@H](C)[C@@]1(C)[C@H]2C | 80.7 ± 2.0 |  |
| C=O.CC1=CC[C@H](C)[C@H]1C | 82.3 ± 2.0 | loss of formaldehyde |
| C=CC(C)/C(C)=C(\C)OC | 112.0 ± 0.5 |  |

CC(=O)OC(=O)Cc1ccc(N)cc1

| product | barrier (kcal/mol) | kind |
|---|---|---|
| CC(=O)O.Nc1ccc(C=C=O)cc1 | 38.3 ± 1.0 | loss of acetic acid |
| CC(=O)OC(=O)CC1=CCC(=N)C=C1 | 81.7 ± 1.0 | [1,3] hydrogen shift |

C=C(NC)/C(N)=C/C

| product | barrier (kcal/mol) | kind |
|---|---|---|
| C=C([N-]C)C(=[NH2+])CC | 47.9 ± 0.6 | [1,4] hydrogen shift |
| C=C/C(N)=C(\C)NC | 75.8 ± 0.6 | [1,5] hydrogen shift |

NCC=C=S

| product | barrier (kcal/mol) | kind |
|---|---|---|
| C#CS.C=N | 41.5 ± 0.4 |  |
| N/C=C/C=S | 46.6 ± 0.4 | [1,3] hydrogen shift |
| C#CSCN | 54.1 ± 0.3 | [1,3] shift of a group |
| NCC#CS | 59.0 ± 0.4 |  |

C=NC(=C=O)/C=C/N

| product | barrier (kcal/mol) | kind |
|---|---|---|
| N/C=C/C1=NCC1=O | 22.4 ± 0.6 | ring closure (ring of 4) |
| C=NC1=C(O)C1C=N | 69.0 ± 0.6 |  |